Isomers, calculated energies in kJ/mol (gas phase, no zero-point energy; best shapes found; from a machine-learned potential, ±2 kJ/mol)

N/C(S)=C/C(=O)O  0
NC(O)(S)C=C=O  119
[NH3+]C(O)([S-])C=C=O  184